Loss of methanol, calculated (gas phase, no zero-point energy; products apart; closed-shell steps only; machine-learned potential)

(reaction energy, barrier; kJ/mol)
COC(C)O → C=CO.CO: 100 ± 1, 294 ± 1
C/C=C/C(OC)C(=O)C=S → C=C/C=C/C(=O)C=S.CO: 40 ± 3, 331 ± 3
COCC(C)O → CCC=O.CO: 34 ± 1, 334 ± 1
COC1C=CCO1 → CO.c1ccoc1: 12 ± 1, 258 ± 1
COCC(O)N(C)C → CN1CCC1O.CO: 59 ± 2, 407 ± 2
OCC(O)CB(O)O → CO.O=CCB(O)O: 74 ± 2, 427 ± 2